Lowest calculated barriers found (electronic energies, gas phase; reactants and products apart; closed-shell steps only)

# C=C(S)C(O)P.CN1NCC1=O
  C=C(S)[C@@H](P)O[C@@]1(O)CNN1C   barrier 36.0 ± 0.8 kcal/mol   ΔE 2.9 ± 0.8 kcal/mol  (addition)
  C=C(S)C(O)PN(C)NCC=O   barrier 52.6 ± 0.8 kcal/mol   ΔE -12.9 ± 0.8 kcal/mol

* * *

# C[C@@H]1C[C@]1(F)S
  CC1CC1=S.F   barrier 51.9 ± 0.4 kcal/mol   ΔE 18.4 ± 0.4 kcal/mol  (loss of hydrogen fluoride)
  CCCC(F)=S   barrier 57.5 ± 0.5 kcal/mol   ΔE -16.4 ± 0.4 kcal/mol
  CC(C)C(F)=S   barrier 58.1 ± 0.4 kcal/mol   ΔE -17.9 ± 0.4 kcal/mol
  CC1=C(S)C1.F   barrier 70.8 ± 0.4 kcal/mol   ΔE 31.3 ± 0.4 kcal/mol  (loss of hydrogen fluoride)
  CC1C=C1S.F   barrier 70.9 ± 0.4 kcal/mol   ΔE 33.9 ± 0.4 kcal/mol  (loss of hydrogen fluoride)

* * *

# C[BH-]1C(C(C)O)[O+]1C
  COB(C)CC(C)O   barrier 34.5 ± 0.6 kcal/mol   ΔE -52.0 ± 0.6 kcal/mol
  CC=O.C[BH-]1C[O+]1C   barrier 92.2 ± 0.6 kcal/mol   ΔE 17.3 ± 0.6 kcal/mol  (loss of acetaldehyde)

* * *

# CC(=O)OC(C)(O)N=O
  CC(=O)N=O.CC(=O)O   barrier 22.6 ± 0.6 kcal/mol   ΔE 13.3 ± 2.1 kcal/mol  (loss of acetic acid)

* * *

# CB1NC[C@@H](CN)[C@H](C)O1
  C=C1CNB(C)OC1C.N   barrier 69.5 ± 0.7 kcal/mol   ΔE 15.2 ± 0.7 kcal/mol  (loss of ammonia)
  CBO[C@@H](C)[C@@H](C=N)CN   barrier 71.3 ± 0.7 kcal/mol   ΔE 49.9 ± 0.7 kcal/mol
  CB1[NH2+]C[C-](CN)C(C)O1   barrier 83.6 ± 0.7 kcal/mol   ΔE 77.8 ± 0.7 kcal/mol  (hydrogen shift)
  C/C=C(\CN)CNB(C)O   barrier 84.5 ± 0.7 kcal/mol   ΔE 9.9 ± 0.7 kcal/mol
  C.C[C@@H]1OB=NC[C@H]1CN   barrier 87.6 ± 0.7 kcal/mol   ΔE 72.7 ± 0.7 kcal/mol  (loss of methane)
  C=N.CB1NCCC(C)O1   barrier 105.5 ± 0.7 kcal/mol   ΔE 21.9 ± 0.7 kcal/mol
  C=COB(C)NCCCN   barrier 114.9 ± 0.7 kcal/mol   ΔE 23.3 ± 0.7 kcal/mol
  C=NB(C)OC(C)CCN   barrier 117.9 ± 0.7 kcal/mol   ΔE 31.4 ± 0.7 kcal/mol

* * *

# C[C@@]1(CF)C[C@@](O)(C=C=N)N1
  CC(N)(CF)C/C(O)=C\C#N   barrier 33.6 ± 0.8 kcal/mol   ΔE -39.8 ± 0.8 kcal/mol
  CC(N)(CF)CC(=O)C=C=N   barrier 37.6 ± 0.8 kcal/mol   ΔE -18.4 ± 0.8 kcal/mol
  C=C=N.CC1(CF)CC(=O)N1   barrier 49.7 ± 0.8 kcal/mol   ΔE -0.8 ± 0.8 kcal/mol
  CC1(CF)CC(C=C=N)=N1.O   barrier 50.6 ± 0.8 kcal/mol   ΔE 8.7 ± 0.8 kcal/mol  (loss of water)
  CC1(CF)C/C(=C\C#N)N1.O   barrier 52.9 ± 0.8 kcal/mol   ΔE -14.3 ± 0.8 kcal/mol  (loss of water)
  CC1(CF)CC(=C=C=N)N1.O   barrier 57.6 ± 0.8 kcal/mol   ΔE 23.4 ± 0.8 kcal/mol  (loss of water)
  C=C=N.CC1(CF)CC(O)=N1   barrier 66.1 ± 0.8 kcal/mol   ΔE 13.1 ± 0.8 kcal/mol
  C=C(C)CF.N=C=CC(=N)O   barrier 68.0 ± 2.2 kcal/mol   ΔE 4.3 ± 0.8 kcal/mol  (retro-[2+2] cycloaddition)

* * *

# C=CC/C(N)=C\F
  N[C@@]12C[C@@H]1C[C@H]2F   barrier 57.1 ± 0.5 kcal/mol   ΔE 8.7 ± 0.5 kcal/mol
  C=CCC(=N)CF   barrier 62.3 ± 0.5 kcal/mol   ΔE -4.7 ± 0.5 kcal/mol  ([1,3] hydrogen shift)
  N=C1CCCC1F   barrier 67.0 ± 2.1 kcal/mol   ΔE -23.0 ± 0.5 kcal/mol
  N/C(=C/F)C1CC1   barrier 70.8 ± 0.5 kcal/mol   ΔE 6.2 ± 0.5 kcal/mol
  C#C.C=C(N)CF   barrier 70.9 ± 0.5 kcal/mol   ΔE 35.6 ± 0.5 kcal/mol  (loss of acetylene)
  N[C@@H]1C=CC[C@H]1F   barrier 72.8 ± 0.5 kcal/mol   ΔE -17.1 ± 0.5 kcal/mol
  C=C[CH-]/C([NH3+])=C\F   barrier 73.4 ± 0.5 kcal/mol   ΔE 58.4 ± 0.5 kcal/mol  ([1,3] hydrogen shift)

* * *

# COC(C)N1NO1.O=C(Br)C1CP1
  COC(C)N=N.O=C(Br)C1C[PH]1=O   barrier 30.0 ± 0.9 kcal/mol   ΔE -75.5 ± 0.9 kcal/mol
  Br.CO[C@@H](C)N1ON1C(=O)[C@@H]1CP1   barrier 51.4 ± 0.9 kcal/mol   ΔE 0.5 ± 0.9 kcal/mol

* * *

# CCOC1=CCC=CC1F
  C=C.O=C1CCC=CC1F   barrier 46.7 ± 0.7 kcal/mol   ΔE 10.2 ± 0.7 kcal/mol  (loss of ethylene)
  CCO[C@@]12C=CC[C@@H]1[C@@H]2F   barrier 52.3 ± 0.7 kcal/mol   ΔE 15.4 ± 0.7 kcal/mol
  CCOC1=C(F)C[C@@H]2C[C@H]12   barrier 75.9 ± 0.7 kcal/mol   ΔE 12.2 ± 0.7 kcal/mol

* * *

# C=C=NC([SiH3])OCN
  CC#N.NCOC=[SiH2]   barrier 39.9 ± 0.7 kcal/mol   ΔE 9.9 ± 0.6 kcal/mol
  C=C/N=C/[SiH3].NC=O   barrier 41.1 ± 0.6 kcal/mol   ΔE -14.7 ± 0.6 kcal/mol
  C=C/N=C\[SiH3].NC=O   barrier 46.3 ± 0.6 kcal/mol   ΔE -12.6 ± 0.6 kcal/mol
  C=C=NC(O)[SiH3].C=N   barrier 50.2 ± 0.6 kcal/mol   ΔE 20.9 ± 0.6 kcal/mol
  C#C/N=C\[SiH3].NCO   barrier 60.9 ± 0.6 kcal/mol   ΔE 29.5 ± 0.6 kcal/mol

* * *

# C[C@@H]1NCO[C@H]1N/C(N)=C/Br
  CC1=COCN1.N=C(N)CBr   barrier 52.9 ± 0.8 kcal/mol   ΔE 14.0 ± 0.8 kcal/mol
  C=N[C@@H](C)[C@@H](O)N/C(N)=C/Br   barrier 53.3 ± 0.8 kcal/mol   ΔE 7.3 ± 0.8 kcal/mol
  CC(/C=N/C(N)=C/Br)NCO   barrier 53.7 ± 0.8 kcal/mol   ΔE 8.1 ± 0.8 kcal/mol
  C[C@@H]1NCO[C@H]1[C@H](Br)C(=N)N   barrier 75.4 ± 0.8 kcal/mol   ΔE -11.5 ± 0.8 kcal/mol  ([1,3] shift of a group)
  CC1=COCN1.NC(N)=CBr   barrier 80.1 ± 0.8 kcal/mol   ΔE 21.7 ± 0.8 kcal/mol

* * *

# CC1(O)OCC[SiH2]CS1
  CC(=O)OCC[SiH2]CS   barrier 35.5 ± 0.6 kcal/mol   ΔE -8.4 ± 0.7 kcal/mol
  CC(=O)SC[SiH2]CCO   barrier 38.3 ± 0.6 kcal/mol   ΔE -4.1 ± 0.6 kcal/mol
  C=C(O)OCC[SiH2]CS   barrier 49.8 ± 0.7 kcal/mol   ΔE 17.2 ± 0.6 kcal/mol
  CCOC1(C)O[SiH2]CS1   barrier 55.9 ± 0.6 kcal/mol   ΔE -23.7 ± 0.6 kcal/mol
  C1CSC[SiH2]1.CC(=O)O   barrier 64.7 ± 0.6 kcal/mol   ΔE -11.3 ± 0.6 kcal/mol  (loss of acetic acid)
  C[Si@@H]1CCO[C@](C)(O)S1   barrier 69.8 ± 0.6 kcal/mol   ΔE -27.4 ± 0.6 kcal/mol
  C=C1OCC[SiH2]CS1.O   barrier 70.0 ± 0.6 kcal/mol   ΔE 20.1 ± 0.6 kcal/mol  (loss of water)
  C.O=C1OCC[SiH2]CS1   barrier 86.0 ± 0.6 kcal/mol   ΔE 2.6 ± 0.6 kcal/mol  (loss of methane)